[1,4] shift of a group: 8 computed examples (gas phase, electronic energies; closed-shell steps only; machine-learned potential)

barrier, reaction energy in eV
CC(C)CNC(=O)C[N+](=O)[O-] → CC(C)C[NH+]([O-])C(=O)CN=O: 3.95 ± 0.03, +2.75 ± 0.03
CC(=O)OCNC(=O)CN=[N+]=[N-] → C=N/N=N\C(=O)NCOC(C)=O: 2.99 ± 0.04, +0.84 ± 0.04
CNC(=O)CN=[N+]=[N-] → C=N/N=N\C(=O)NC: 2.89 ± 0.02, +0.85 ± 0.02
C=CCNC(=O)CN=[N+]=[N-] → C=CCNC(=O)/N=N\N=C: 2.88 ± 0.03, +0.85 ± 0.03
C=C(CSC)OOF → CSC/C(CF)=[O+]/[O-]: 1.05 ± 0.09, -2.10 ± 0.02
[N-]=[N+]=NCC(=O)NCS → C=N/N=N\C(=O)NCS: 2.90 ± 0.03, +0.86 ± 0.03
CN(C)C1NC(=O)NC1=O → C[N+]1(C)C(=O)NC1C(=N)[O-]: 2.93 ± 0.03, +2.43 ± 0.03
CCNC(=O)CN=[N+]=[N-] → C=N/N=N\C(=O)NCC: 2.90 ± 0.03, +0.85 ± 0.03